Easiest computed reactions found for c1ccccc1, by partner (gas phase, electronic energies; relative to the pair in contact; products in contact; closed-shell steps only; machine-learned potential, ±0.5 kcal/mol)

| partner | products | barrier (kcal/mol) | reaction energy (kcal/mol) |
|---|---|---|---|
| tert-butyl cation | CC(C)(C)C1C=C[CH+]C=C1 | 1.8 | -1.4 |
| hydronium | C1=CCC=C[CH+]1.O | 6.0 | 3.3 |
| hydroxide | O.[c-]1ccccc1 | 6.3 | 5.4 |
| nitronium | O=[N+]1O[C@@H]2C=C[C@H]1C=C2 | 9.8 | 0.9 |
| methoxymethyl cation | C[O+]1C[C@@H]2C=C[C@H]1C=C2 | 14.1 | 11.8 |
| acetylium | CC1=[O+][C@@H]2C=C[C@H]1C=C2 | 15.3 | 10.2 |
| methaniminium | C1=C[C@@H]2C=C[C@H]1C[NH2+]2 | 20.4 | 6.2 |
| azide ion | C1=C[C@H]2N=N[N-][C@H]2C=C1 | 43.2 | 33.5 |
| nitrite | O=Nc1ccccc1.[OH-] | 58.1 | 26.5 |